Easiest reactions found, calculated (gas phase, no zero-point energy; relative to separate molecules; products apart, ions in contact; closed-shell steps only; machine-learned potential)

CC(S)Br.O=CON=S
1. CC(Br)SN=S.O=CO; barrier 74 ± 3 kJ/mol   energy change -155 ± 3 kJ/mol
2. CC(Br)SN(S)OC=O; barrier 128 ± 3 kJ/mol   energy change -62 ± 3 kJ/mol
3. CC(Br)SC=O.ON=S; barrier 153 ± 3 kJ/mol   energy change -17 ± 3 kJ/mol


CC(C)(CCl)NC#N
1. C=C(C)CCl.N=C=N; barrier 235 ± 2 kJ/mol   energy change 107 ± 2 kJ/mol
2. CC(C)=CCl.N=C=N; barrier 240 ± 2 kJ/mol   energy change 99 ± 2 kJ/mol
3. CC/C(C)=N/C#N.Cl; barrier 269 ± 2 kJ/mol   energy change 48 ± 2 kJ/mol
4. CC(C)=CCl.N#CN; barrier 303 ± 2 kJ/mol   energy change 85 ± 2 kJ/mol
5. C=C(C)CCl.N#CN; barrier 305 ± 2 kJ/mol   energy change 92 ± 2 kJ/mol
6. CC(C)(CCl)N=C=N; barrier 332 ± 3 kJ/mol   energy change 18 ± 2 kJ/mol
7. C.C/C(CCl)=N\C#N; barrier 403 ± 2 kJ/mol   energy change 76 ± 2 kJ/mol
8. CC(C)=NC#N.CCl; barrier 409 ± 2 kJ/mol   energy change 76 ± 2 kJ/mol


O=C1CC2=C=C=C1CC2F
1. C=C1C#CC(=C=O)CC1F; barrier 9 ± 3 kJ/mol   energy change -217 ± 3 kJ/mol
2. C=C1C#C/C(=C\F)CC1=O; barrier 17 ± 3 kJ/mol   energy change -241 ± 3 kJ/mol
3. OC1=CC2=C=C=C1CC2F; barrier 332 ± 3 kJ/mol   energy change 104 ± 3 kJ/mol


CC1C=C1O.CNCNCO
1. C=[NH+]CNC.CC1C=C1[O-].O; barrier 78 ± 3 kJ/mol   energy change 62 ± 3 kJ/mol
2. CNCN(CO)[C@@H]1[C@H](C)[C@H]1O; barrier 344 ± 3 kJ/mol   energy change -186 ± 3 kJ/mol


CC(=O)CSO.Cc1ccnc(=O)o1
1. C=C(CSO)OC1C=C(C)OC(=O)N1; barrier 121 ± 4 kJ/mol   energy change -18 ± 4 kJ/mol
2. CC(=O)C[S+]=O.CC1C=CN=C([O-])O1; barrier 184 ± 9 kJ/mol   energy change 130 ± 9 kJ/mol


CC[C@]1(C)S[C@@](N)(F)S1
1. CCC(C)=S.NC(F)=S; barrier 156 ± 3 kJ/mol   energy change 39 ± 3 kJ/mol


CC/C(=N\NC)C(C)OC
1. CC/C(=[NH+]\[N-]C)C(C)OC; barrier 300 ± 3 kJ/mol   energy change 88 ± 3 kJ/mol
2. C.C=C(/N=N/C)C(C)OC; barrier 301 ± 3 kJ/mol   energy change 87 ± 3 kJ/mol


N=C1CC1OC(=S)S
1. N=C1CC1O.S=C=S; barrier 170 ± 2 kJ/mol   energy change -16 ± 2 kJ/mol
2. N=C1C=C1.O=C(S)S; barrier 194 ± 2 kJ/mol   energy change 80 ± 2 kJ/mol
3. N=C1CCOC(=S)S1; barrier 202 ± 2 kJ/mol   energy change -178 ± 2 kJ/mol
4. O=C(S)SNC1=CC1; barrier 207 ± 2 kJ/mol   energy change 30 ± 2 kJ/mol
5. N=C(CC=O)C(=S)S; barrier 226 ± 9 kJ/mol   energy change -147 ± 2 kJ/mol
6. N#CCCOC(=S)S; barrier 292 ± 2 kJ/mol   energy change -175 ± 2 kJ/mol
7. CC(C#N)OC(=S)S; barrier 318 ± 2 kJ/mol   energy change -165 ± 2 kJ/mol